Easiest reactions found, calculated (gas phase, electronic energies; relative to the pair in contact; products in contact; closed-shell steps only)

COC(=O)C[NH3+].N
→ COC(N)(O)C[NH3+]: reaction energy 51 ± 2 kJ/mol   barrier 236 ± 2 kJ/mol
→ COC(N)=O.C[NH3+]: reaction energy 4 ± 2 kJ/mol   barrier 302 ± 2 kJ/mol

* * *

C=[N+]([O-])[O-].CC(=O)OO
→ CC([O-])(C[N+](=O)[O-])OO: reaction energy 13 ± 3 kJ/mol   barrier 67 ± 3 kJ/mol
→ CC(=O)O[O-].O=NCO: reaction energy -37 ± 3 kJ/mol   barrier 173 ± 3 kJ/mol
→ CC([O-])(OO)OCN=O: reaction energy -7 ± 3 kJ/mol   barrier 179 ± 3 kJ/mol
→ C=[N+]([O-])OC.O=C([O-])O: reaction energy -223 ± 3 kJ/mol   barrier 213 ± 9 kJ/mol